Isomers by computed energy, kcal/mol (electronic energies, gas phase; best shapes found; machine-learned potential)

CC1=N[C@H](O)[C@H](C)N1N < CC(=N)N(N)C(C)C=O < C=C1N[C@H](O)[C@H](C)N1N < C=C(N)N(N)C(C)C=O < C=C1[N-]C(O)C(C)[NH+]1N
0.0, 9.3 ± 0.6, 10.2 ± 0.6, 22.3 ± 0.6, 42.7 ± 0.6

C=C(CC)C(C)=C=O < C=C(CC)OC#CC < C=C=C1OC1(C)CC
0.0, 38.2 ± 0.3, 42.3 ± 0.3

C=N[SiH](C)C(=C)CC < C=C(CC)[SiH]1CN1C < C=NC/[SiH]=C(\C)CC
0.0, 28.7 ± 0.6, 46.8 ± 0.6

CC1=CC=CC1C < C=C/C=C(/C)C=C < C=C1C=C(C)C1C < C=C=C/C(C)=C/C < C#C/C=C(/C)CC
0.0, 16.2 ± 0.3, 25.0 ± 0.3, 29.3 ± 0.3, 30.2 ± 0.3

CC[C@H]1CNC[C@H]1F < C=NC(F)CCCC < C=NCC(F)CCC
0.0, 7.3 ± 0.6, 11.0 ± 0.6

CC[C@H](C)/C(=C\N)[C@@H](C)N < CCC(C)/C(CN)=C(\C)N < CC[C@H](C)[C@H](CN)CC=N < CC[C@H](C)[C@]1(CN)C[C@H]1N < CC[C@H](C)[C-]1C[NH2+][C@H](N)C1
0.0, 0.6 ± 0.7, 2.9 ± 0.7, 12.2 ± 0.7, 59.0 ± 0.7